Computed reactions and their energies (electronic energies, gas phase; products apart; ±0.7 kcal/mol)

CC#CC(C)(C)[O:1][CH:2](C)[NH2:3] → CC#CC(C)(C)[OH:1].C[CH:2]=[NH:3] (fragmentation): broken O1–C2, N3–H4; formed O1–H4; reaction energy 16 kcal/mol

CC#CC(C)(C)[O:1][CH:2](N)[CH3:3] → CC#CC(C)(C)[OH:1].N[CH:2]=[CH2:3] (fragmentation): broken O1–C2, C3–H4; formed O1–H4; reaction energy 19 kcal/mol

CC(OC(C)(C)[C:2]#[C:1]C)[NH2:3] → CC1OC(C)(C)[CH:2]=[C:1](C)[NH:3]1 (rearrangement): broken N3–H4; formed C1–N3, C2–H4; reaction energy -33 kcal/mol